Lowest calculated barriers found (gas phase, electronic energies; products apart, ions in contact)

# C=N/N=C(\C)CCC

| product | barrier (kcal/mol) | reaction energy (kcal/mol) |
|---|---|---|
| C=C(CCC)/N=N\C | 53 ± 1 | +19 ± 1 |
| C=NN/C(C)=C\CC | 68 ± 1 | +7 ± 1 |
| C=C(CCC)/N=N/C | 70 ± 2 | +8 ± 1 |
| CC/C=C(C)/N=N/C | 96 ± 1 | +5 ± 1 |

---

# C=C(Br)CC(C)(N)SCC

| product | barrier (kcal/mol) | reaction energy (kcal/mol) |
|---|---|---|
| C=C(Br)CC(C)=N.CCS | 46 ± 1 | +15 ± 1 |
| C=C(N)CC(=C)Br.CCS | 49 ± 1 | +18 ± 1 |
| Br.C#CCC(C)(N)SCC | 67 ± 1 | +31 ± 1 |
| C=C.C=C(Br)CC(C)(N)S | 77 ± 1 | +25 ± 1 |
| CCS[C@@]1(N)CC[C@@H](Br)C1 | 104 ± 1 | -18 ± 1 |

---

# COC(Cl)/C=C1\C=NN1

| product | barrier (kcal/mol) | reaction energy (kcal/mol) |
|---|---|---|
| COC(Cl)C=C=CN=N | 36 ± 1 | +6 ± 1 |
| COC=C=C1C=NN1.Cl | 50 ± 1 | +32 ± 1 |
| C=O.Cl/C=C\C1C=NN1 | 57 ± 1 | +15 ± 1 |
| C=O.Cl/C=C/C1C=NN1 | 57 ± 1 | +15 ± 1 |
| COC(Cl)CC1=CN=N1 | 79 ± 1 | +30 ± 1 |
| CO/C(Cl)=C\C1=CNN1 | 93 ± 1 | +4 ± 1 |

---

# C[C@@H]1CCO[C@H]1/C=C\N

| product | barrier (kcal/mol) | reaction energy (kcal/mol) |
|---|---|---|
| CC(/C=C/C=N)CCO | 38 ± 1 | +8 ± 1 |
| CC(/C=C\CN)CC=O | 60 ± 1 | +7 ± 1 |
| C=CCCO/C=C/CN | 70 ± 1 | +24 ± 1 |
| C=C[C@@H](C)[C@@H](O)/C=C\N | 88 ± 1 | +10 ± 1 |

---

# C=CN/C(O)=C(\O)CC

| product | barrier (kcal/mol) | reaction energy (kcal/mol) |
|---|---|---|
| CCC(=O)[C@@]1(O)N[C@H]1C | 37 ± 1 | -5 ± 1 |
| C=C[NH2+]/C([O-])=C(\O)CC | 46 ± 1 | +26 ± 1 |
| C.C=CNC(=O)C(=C)O | 64 ± 1 | -10 ± 1 |
| C/C=C(O)/C(O)=[NH+]\[CH-]C | 64 ± 1 | +31 ± 1 |
| CCC1(O)C[CH-][NH+]=C1O | 65 ± 2 | +21 ± 1 |
| C/C=N/C(O)=C(\O)CC | 65 ± 1 | -9 ± 1 |
| C#C.CCC(O)C(=N)O | 68 ± 1 | +26 ± 1 |
| C/C=N\C(O)=C(/O)CC | 77 ± 1 | -4 ± 1 |

---

# C=C[C@@]1([SiH3])CC(N)=N[C@H]1CBr

| product | barrier (kcal/mol) | reaction energy (kcal/mol) |
|---|---|---|
| C=C[C@@]1([SiH3])CC(=N)N[C@H]1CBr | 55 ± 1 | +3 ± 1 |
| C=CC1([SiH3])CC(N)=[NH+]C1=C.[Br-] | 56 ± 1 | -8 ± 1 |
| C[C@@H]1N2C(=N)C[C@@]1([SiH3])[C@@H]2CBr | 67 ± 1 | +29 ± 1 |
| C=C[C@](C)([SiH3])[C@H](CBr)N=C=N | 96 ± 1 | +21 ± 1 |
| NC1=N[C@H]2[C@H](Br)CC[C@@]2([SiH3])C1 | 101 ± 1 | -21 ± 1 |